Loss of hydrogen chloride: 9 computed examples (gas phase, electronic energies; products apart; closed-shell steps only; from a machine-learned potential, ±0.6 kcal/mol)

reaction energy, barrier in kcal/mol
NC(Cl)(Br)/C(CO)=N\CBr → Cl.N=C(Br)/C(CO)=N\CBr: 6.9, 28.6
C/C=C(\C)NC(=S)Cl → C/C=C(\C)N=C=S.Cl: 3.4, 28.8
C=N[C@@](C)(Cl)[C@@](C)(Br)C=N → C=NC(=C)C(C)(Br)C=N.Cl: 18.7, 38.2
C[C@@H]1COC[C@@]1(C)Cl → CC1=C(C)COC1.Cl: 16.0, 51.2
CC[C@@H](C)[C@@H](C)[C@H](C)Cl → C/C=C(\C)C(C)CC.Cl: 16.7, 52.3
CC(C)(Cl)C=N → C=C(C)C=N.Cl: 16.5, 52.8
CC(C)=CCC(C)Cl → C/C=C/C=C(C)C.Cl: 15.4, 54.9
CC(C)=CCC(C)Cl → C=CCC=C(C)C.Cl: 22.5, 55.5
COCC(C)(Cl)CCl → COC/C(C)=C/Cl.Cl: 19.7, 57.1